Computed reactions, easiest found (electronic energies, gas phase; reactants and products apart; closed-shell steps only)

# CC(C)=C1COCCN(O)C1
* C=C(COC/C=N/O)C(C)C, barrier 2.24 ± 0.03 eV, reaction energy +0.06 ± 0.03 eV
* CC(C)=C1C=NCCOC1.O, barrier 2.53 ± 0.03 eV, reaction energy -1.13 ± 0.03 eV
* CC(C)=C1CN=CCOC1.O, barrier 2.67 ± 0.03 eV, reaction energy -1.02 ± 0.03 eV
* CC(C)=C(C)COCCN=O, barrier 4.28 ± 0.03 eV, reaction energy +0.66 ± 0.03 eV


# C[C@@H]1C[C@H]1C(C)(C)C(=O)F
* CC/C=C/C(C)(C)C(=O)F, barrier 3.06 ± 0.09 eV, reaction energy -0.25 ± 0.03 eV
* CC(C)=C(O)F.CC1=CC1, barrier 3.62 ± 0.03 eV, reaction energy +3.06 ± 0.03 eV


# CCC(O)(ON)C1C=C1
* CCC(=O)C1C=C1.NO, barrier 1.93 ± 0.03 eV, reaction energy +0.38 ± 0.03 eV


# C/C(C#N)=C\S.CN/C(O)=C\F
* CNC(=O)[C@@H](F)[C@](C)(C#N)CS, barrier 0.81 ± 0.04 eV, reaction energy -2.11 ± 0.04 eV
* CN[C@@H](O)[C@@H](F)[C@](C)(C#N)C=S, barrier 1.47 ± 0.04 eV, reaction energy -0.87 ± 0.04 eV
* CN/C(O)=C(\F)C(S)C(C)=C=N, barrier 2.32 ± 0.04 eV, reaction energy +0.13 ± 0.04 eV


# CC1CN=C(C=O)C=N1
* C=N/C(C=O)=C\N=C/C, barrier 1.88 ± 0.03 eV, reaction energy +0.80 ± 0.03 eV
* CC1C=NC(C=O)=CN1, barrier 1.99 ± 0.03 eV, reaction energy -0.24 ± 0.03 eV
* CC1CN[C]C=N1.[C-]#[O+], barrier 2.65 ± 0.03 eV, reaction energy +1.62 ± 0.03 eV
* C[C@@H]1C=N[C@]2(C=O)CN12, barrier 2.91 ± 0.03 eV, reaction energy +0.77 ± 0.03 eV
* CC1=[N+]=C/C(=C/O)[N-]C1, barrier 3.40 ± 0.03 eV, reaction energy +1.14 ± 0.03 eV


# C/N=C/C1NS1.FC12C=C1S2
* C/N=C/[C@@]1([C@@H]2C=C(F)S2)NS1, barrier 0.49 ± 0.04 eV, reaction energy -3.46 ± 0.04 eV


# N/N=C1/CCC1S
* N=NC1=CCC1.S, barrier 2.08 ± 0.02 eV, reaction energy +1.41 ± 0.02 eV
* CC/C(C=S)=N/N, barrier 2.94 ± 0.02 eV, reaction energy -0.23 ± 0.02 eV
* N=N[C]CCCS, barrier 3.01 ± 0.02 eV, reaction energy +0.82 ± 0.02 eV
* NNC1=CCC1S, barrier 3.76 ± 0.02 eV, reaction energy +0.43 ± 0.02 eV


# CC1=C(F)O[C@@](O)(F)N[C@H]1F
* C[C@@H](C(=O)F)[C@H](F)NC(=O)F, barrier 1.25 ± 0.03 eV, reaction energy -1.25 ± 0.03 eV
* CC1=C(F)OC(=O)NC1F.F, barrier 1.25 ± 0.03 eV, reaction energy -0.16 ± 0.03 eV
* C/C(=C(/O)F)C(F)NC(=O)F, barrier 1.64 ± 0.03 eV, reaction energy -0.33 ± 0.03 eV
* CC1=C(F)OC(O)(F)N=C1.F, barrier 1.85 ± 0.03 eV, reaction energy +0.40 ± 0.03 eV
* C/C(=C(/O)F)C(F)/N=C(/O)F, barrier 1.95 ± 0.03 eV, reaction energy +0.48 ± 0.03 eV
* C/C(=C(\F)OC(=O)F)C(N)F, barrier 2.02 ± 0.03 eV, reaction energy +0.21 ± 0.03 eV
* CC1=C(F)OC(O)=NC1F.F, barrier 2.10 ± 0.03 eV, reaction energy +0.46 ± 0.03 eV
* C[C@H](C(=O)F)[C@H](F)/N=C(\O)F, barrier 2.21 ± 0.03 eV, reaction energy -0.39 ± 0.03 eV
* CC1=C(F)OC(F)=NC1F.O, barrier 2.73 ± 0.03 eV, reaction energy +0.86 ± 0.03 eV